Calculated start, saddle point and product (gas phase, electronic energies; ±0.7 kcal/mol)

COC1(C)NCBC2=C1SC2 → C=O.CC1=[NH+]C[BH2-]C2=C1SC2 (loss of formaldehyde)

Start (Å)
C -0.219 -2.258 -0.109
O -0.832 -1.467 0.890
C -0.367 -0.108 0.978
C -1.063 0.423 2.218
N 1.052 0.059 1.112
C 1.966 0.091 -0.029
B 1.420 0.788 -1.327
C -0.060 1.084 -1.296
C -0.801 0.627 -0.251
S -2.391 1.046 -0.831
C -1.196 1.619 -2.134
H -0.253 -1.778 -1.090
H -0.780 -3.187 -0.151
H 0.819 -2.481 0.143
H -0.670 -0.094 3.092
H -2.133 0.235 2.158
H -0.880 1.490 2.319
H 1.400 -0.475 1.894
H 2.874 0.614 0.287
H 2.313 -0.907 -0.343
H 2.150 0.973 -2.250
H -1.368 1.115 -3.082
H -1.233 2.699 -2.257

Saddle point (Å), 33.8 kcal/mol above the start
C -0.069 -2.047 -0.566
O -0.998 -1.603 0.178
C -0.261 0.280 1.190
C -1.098 0.075 2.400
N 1.033 0.060 1.236
C 1.957 0.228 0.089
B 1.169 0.200 -1.318
C -0.150 0.995 -1.171
C -0.783 0.935 0.031
S -2.356 1.597 -0.424
C -1.307 1.553 -1.963
H 0.525 -1.030 -1.294
H -0.346 -2.587 -1.480
H 0.858 -2.424 -0.107
H -0.618 -0.600 3.105
H -2.051 -0.346 2.095
H -1.271 1.038 2.882
H 1.384 -0.372 2.075
H 2.498 1.169 0.228
H 2.688 -0.578 0.164
H 1.830 0.164 -2.315
H -1.722 0.863 -2.694
H -1.162 2.538 -2.399

Product (Å), 21.5 kcal/mol from the start
C -0.724 -2.398 -0.571
O -0.850 -2.319 0.629
C -0.181 0.463 1.251
C -1.081 0.244 2.413
N 1.072 0.112 1.306
C 2.053 0.342 0.213
B 1.410 0.190 -1.290
C -0.022 0.864 -1.166
C -0.666 1.000 0.028
S -2.275 1.491 -0.550
C -1.179 1.275 -2.041
H 1.229 -0.978 -1.624
H -1.258 -1.719 -1.250
H -0.073 -3.151 -1.035
H -0.578 -0.285 3.219
H -1.939 -0.338 2.085
H -1.439 1.206 2.780
H 1.382 -0.335 2.156
H 2.420 1.361 0.363
H 2.879 -0.339 0.407
H 2.149 0.721 -2.089
H -1.546 0.498 -2.709
H -1.036 2.206 -2.584

Bond lengths, start to saddle to product (Å; atoms in order): C1–H12 1.09, 1.38, 2.63; O2–C3 1.44, 2.26, 2.93; B7–H12 3.07, 1.39, 1.23


C=NC(=S)C1CN1C → CN1CC1C1=NCS1 (ring closure (ring of 4))

Start (Å)
C 0.327 2.527 1.126
N 0.944 1.755 0.333
C 1.287 0.470 0.712
S 2.401 0.150 1.861
C 0.622 -0.596 -0.067
C 0.196 -0.377 -1.480
N -0.786 -0.376 -0.416
C -1.601 -1.579 -0.331
H 0.110 3.539 0.805
H 0.010 2.208 2.118
H 0.912 -1.600 0.218
H 0.234 -1.244 -2.130
H 0.393 0.582 -1.935
H -2.478 -1.453 -0.962
H -1.061 -2.477 -0.655
H -1.927 -1.718 0.698

Saddle point (Å), 22.9 kcal/mol above the start
C 0.852 2.651 1.327
N 0.596 1.898 0.253
C 0.910 0.665 0.594
S 1.968 0.592 1.930
C 0.433 -0.520 -0.134
C -0.021 -0.396 -1.548
N -0.992 -0.546 -0.483
C -1.591 -1.869 -0.388
H 1.307 3.629 1.207
H 0.334 2.452 2.259
H 0.883 -1.458 0.165
H 0.159 -1.250 -2.191
H 0.017 0.580 -2.009
H -2.463 -1.906 -1.038
H -0.899 -2.668 -0.683
H -1.911 -2.043 0.637

Product (Å), 1.0 kcal/mol from the start
C 1.158 2.556 1.397
N 0.662 1.995 0.142
C 0.736 0.764 0.514
S 1.374 0.881 2.156
C 0.350 -0.437 -0.239
C -0.359 -0.294 -1.533
N -1.088 -0.700 -0.340
C -1.430 -2.113 -0.294
H 2.097 3.091 1.286
H 0.414 3.150 1.920
H 0.994 -1.300 -0.107
H -0.166 -1.051 -2.283
H -0.570 0.702 -1.892
H -2.380 -2.262 -0.803
H -0.673 -2.746 -0.773
H -1.539 -2.422 0.744

Changing bonds at start, saddle and product (Å; atoms numbered as listed): C1–S4 3.24, 2.42, 1.85


COC(=S)C(C=N)C(C)=O → C#N.COC(=S)/C=C(\C)O (loss of hydrogen cyanide)

Start (Å)
C 1.161 0.021 2.538
O 0.647 -0.325 1.247
C 1.023 0.418 0.208
S 2.028 1.698 0.270
C 0.360 -0.074 -1.050
C 0.376 -1.605 -1.152
N -0.285 -2.311 -1.968
C -1.076 0.435 -1.230
C -1.816 0.996 -0.052
O -1.579 0.339 -2.327
H 0.720 -0.697 3.220
H 2.245 -0.052 2.537
H 0.872 1.037 2.793
H 0.917 0.324 -1.896
H 1.054 -2.107 -0.466
H -0.885 -1.726 -2.554
H -1.901 0.235 0.725
H -1.262 1.835 0.372
H -2.801 1.319 -0.371

Saddle point (Å), 33.2 kcal/mol above the start
C 1.049 0.475 2.602
O 0.413 0.237 1.344
C 1.048 0.628 0.236
S 2.544 1.300 0.204
C 0.315 0.285 -0.976
C 0.787 -1.623 -1.434
N 0.084 -2.117 -2.263
C -1.087 0.148 -1.082
C -2.078 0.366 0.016
O -1.537 -0.312 -2.188
H 0.388 0.034 3.340
H 2.030 0.005 2.622
H 1.164 1.544 2.768
H 0.816 0.589 -1.884
H 1.684 -1.766 -0.854
H -0.836 -1.233 -2.461
H -2.148 -0.538 0.624
H -1.792 1.186 0.667
H -3.047 0.554 -0.439

Product (Å), 4.8 kcal/mol from the start
C 0.505 1.489 2.954
O -0.029 0.870 1.783
C 0.818 0.558 0.797
S 2.440 0.849 0.862
C 0.214 -0.070 -0.356
C 2.114 -1.768 -3.606
N 1.006 -1.592 -3.348
C -1.079 -0.396 -0.591
C -2.282 -0.196 0.263
O -1.426 -1.003 -1.743
H -0.349 1.645 3.604
H 1.241 0.839 3.423
H 0.980 2.434 2.700
H 0.932 -0.308 -1.126
H 3.141 -1.928 -3.839
H -0.644 -1.161 -2.294
H -2.668 -1.172 0.557
H -2.067 0.390 1.143
H -3.053 0.287 -0.336

Bond lengths, start to saddle to product (Å; atoms in order): C5–C6 1.54, 2.02, 4.13; N7–H16 1.02, 1.29, 2.01; O10–H16 2.19, 1.19, 0.97